Ring opening: 14 computed examples (gas phase, electronic energies; closed-shell steps only; from a machine-learned potential)

barrier, reaction energy in kcal/mol
CCC1=CC=COC1C → C/C=C(\C=C/C=O)CC: 29.8 ± 0.4, 7.1 ± 0.4
C=C1C=NN1SC → C=C=C/N=N/SC: 28.4 ± 0.5, 1.7 ± 0.5
CCC1=CON1CN → CC/C(C=O)=N/CN: 22.5 ± 2.1, -49.5 ± 0.6
CC1=CCNC=C1C → C=C/C(C)=C(/C)C=N: 51.2 ± 0.6, 12.2 ± 0.6
CC(=N)C1=NCN=C=C1 → C=N/C(=C\C#N)C(C)=N: 3.2 ± 0.6, -39.9 ± 0.6
N#C/N=C(/ON=S)C1=NC1 → C=N[C]/C(=N\C#N)ON=S: 44.8 ± 0.8, 1.7 ± 0.7
C[C@@H]1N[C@]12N=C[C@H]2Cl → CC1N/C1=N\C=C\Cl: 38.7 ± 0.6, -0.5 ± 0.6
COCN1C=CS1 → COC/N=C\C=S: 33.9 ± 2.1, -12.4 ± 0.5
CC(=O)C(=S)C1CN1 → C=[NH+]/C=C(/[S-])C(C)=O: 37.5 ± 2.1, -2.4 ± 0.6
CC1NC=CN1S → C[CH-]/[NH+]=C\C=N\S: 33.0 ± 0.5, 22.1 ± 0.5
CC1=C([Si@@H](O)[C@@H](C)N)[C@H](C)C1 → C=C(C)/C(=C/C)[Si@@H](O)[C@@H](C)N: 35.5 ± 0.8, -4.3 ± 0.8
C[C@@H]1N[C@]12N=C[C@H]2Cl → CC1N/C1=N/C=C\Cl: 43.7 ± 0.6, 0.1 ± 0.6
CC1=NCC1C(F)F → C=N/C(C)=C\C(F)F: 37.8 ± 0.6, 0.2 ± 0.6
N/C=C1/CNSN(S)C1Cl → N/C=C(/CN[S-])C(Cl)N=[SH+]: 37.2 ± 2.1, 33.0 ± 2.1